Computed reactions, easiest found (gas phase, electronic energies; reactants and products apart; closed-shell steps only)

reaction, reaction energy, barrier (kcal/mol)
CC1=CC1=S.CCN1C=C1 -> CCN1[C@H]2SC3=C[C@@]3(C)[C@H]21 | -56 ± 1 | 6 ± 1
CC1=CC1=S.CCN1C=C1 -> CCN1[C@H]2[C@@H]3C(C)=C3S[C@H]21 | -55 ± 1 | 9 ± 1
CN[C@](C)(F)[C@H](C)F -> C/N=C(\C)C(C)F.F | 15 ± 1 | 38 ± 1
CN[C@](C)(F)[C@H](C)F -> C=C(NC)C(C)F.F | 16 ± 1 | 40 ± 1
CN[C@](C)(F)[C@H](C)F -> CN/C(C)=C(\C)F.F | 21 ± 1 | 43 ± 1
CN[C@](C)(F)[C@H](C)F -> C=CC(C)(F)NC.F | 16 ± 1 | 60 ± 1
CN[C@](C)(F)[C@H](C)F -> CN/C(C)=C(/C)F.F | 19 ± 1 | 76 ± 1
CN[C@](C)(F)[C@H](C)F -> C=C(F)C(C)F.CN | 30 ± 1 | 78 ± 1
CN[C@](C)(F)[C@H](C)F -> C/N=C(\C)F.CCF | 20 ± 1 | 108 ± 1
C=NCC(CON)/N=N/C -> C=NCN(C)/N=C/CON | 3 ± 1 | 37 ± 1
C=NCC(CON)/N=N/C -> C/N=N/C1CNCNOC1 | -14 ± 1 | 56 ± 1
C=CCC1CCN1 -> C=C.C=CCC=N | 13 ± 1 | 58 ± 2
C=CCC1CCN1 -> C=C/C=C/CCN | -12 ± 1 | 63 ± 1
BC(O)(CC)C(C)(C)S -> CCC(=[OH+])C1(C)[BH2-]C1.S | 9 ± 1 | 64 ± 1
BC(O)(CC)C(C)(C)S -> BC[C@](C)(S)[C@@H](O)CC | -1 ± 1 | 67 ± 1
BOC(=S)CF.F[C@H]1S[C@H]2P[C@@H]12 -> BO[C@H](CF)SP1[C@H]2[C@@H](F)S[C@H]21 | -29 ± 1 | 33 ± 1
BOC(=S)CF.F[C@H]1S[C@H]2P[C@@H]12 -> BOP1[C@H]2[C@@H](F)S[C@H]21.FCC=S | -12 ± 1 | 43 ± 1
C[C@H]1[C@H](N)N2CO[C@]1(C)C2 -> C[C@@H](C=N)[C@@]1(C)CNCO1 | 7 ± 1 | 63 ± 1
C/N=C(/O)S.CSN=C(C)C -> C=C(C)N(SC)C(O)(S)NC | 8 ± 1 | 42 ± 1